Computed reactions, easiest found (electronic energies, gas phase; products apart; closed-shell steps only)

# CC(=O)SCN(O)C(C)Cl
→ CC(=S)OCN(O)C(C)Cl: barrier 44 ± 1 kcal/mol; ΔE = 11 ± 1 kcal/mol
→ C[C@@H](Cl)N1CS[C@@](C)(O)O1: barrier 45 ± 1 kcal/mol; ΔE = 2 ± 1 kcal/mol
→ CC(=O)S/C=N\C(C)Cl.O: barrier 65 ± 1 kcal/mol; ΔE = -21 ± 1 kcal/mol
→ C=CCl.CC(=O)SCNO: barrier 80 ± 1 kcal/mol; ΔE = 26 ± 1 kcal/mol
→ C.CC(Cl)N1CSC(=O)O1: barrier 84 ± 1 kcal/mol; ΔE = 4 ± 1 kcal/mol
→ CC(Cl)N=O.CSC(C)=O: barrier 107 ± 1 kcal/mol; ΔE = 25 ± 1 kcal/mol

# CC(CCO)CCO
→ C=CC(C)CCO.O: barrier 72 ± 1 kcal/mol; ΔE = 11 ± 1 kcal/mol
→ C=C(C)CCO.CO: barrier 89 ± 2 kcal/mol; ΔE = 23 ± 1 kcal/mol
→ C/C=C/CO.CCO: barrier 93 ± 2 kcal/mol; ΔE = 22 ± 1 kcal/mol
→ C=O.CC(C)CCO: barrier 95 ± 1 kcal/mol; ΔE = 18 ± 1 kcal/mol
→ C.C=CCCO.C=O: barrier 97 ± 1 kcal/mol; ΔE = 39 ± 1 kcal/mol
→ C[C@@H]1CC[C@@H](O)C1.O: barrier 104 ± 2 kcal/mol; ΔE = -7 ± 1 kcal/mol
→ C=C.CC(O)CCO: barrier 109 ± 1 kcal/mol; ΔE = 21 ± 1 kcal/mol

# CC1=C(N)CC(Cl)(ON)CC1
→ C[C@@H]1CC[C@]2(Cl)C[C@@]1(N)NO2: barrier 60 ± 1 kcal/mol; ΔE = -7 ± 1 kcal/mol
→ C[C@@H]1CC[C@](Cl)(ON)CC1=N: barrier 74 ± 1 kcal/mol; ΔE = 0 ± 1 kcal/mol